Retro-[2+1] cycloaddition, calculated barrier and reaction energy (gas phase, electronic energies; products apart)

barrier, reaction energy in kcal/mol
O=C=C1C(=O)C1CP → O=C=C=CCP.[C-]#[O+]: 24.7 ± 0.6, -6.6 ± 0.6
CCCC1OC1=O → CCCC=O.[C-]#[O+]: 28.5 ± 0.3, -11.6 ± 0.3
N/N=C/C1OC1=O → N/N=C/C=O.[C-]#[O+]: 30.7 ± 0.5, -14.5 ± 0.5
O=C1CC12CCSS2 → C=C1CCSS1.[C-]#[O+]: 36.0 ± 2.1, -21.7 ± 0.6
CC[C@](C)(N)[C@]1(C)CC1=N → C=C(C)C(C)(N)CC.[C-]#[NH+]: 41.5 ± 0.7, +8.3 ± 0.7